Easiest reactions found, calculated (gas phase, electronic energies; reactants and products apart; closed-shell steps only; machine-learned potential)

reactant: CC(F)(F)C#N.O=NSC1CN1
product: CC(F)(F)C(=N)N1CC1SN=O
barrier: 2.13 ± 0.04 eV
reaction energy: -0.77 ± 0.04 eV

---

reactant: C=CO/C=N/O.O[C@@H]1C=N[C@H]1O
product: C=CO[C@@H](N=O)N1C[C@@H](O)[C@@H]1O
barrier: 1.33 ± 0.04 eV
reaction energy: -0.28 ± 0.04 eV

reactant: C=CO/C=N/O.O[C@@H]1C=N[C@H]1O
product: C[C@H](O/C=N/O)[C@@H]1N=C(O)[C@@H]1O
barrier: 1.46 ± 0.04 eV
reaction energy: -1.71 ± 0.04 eV

reactant: C=CO/C=N/O.O[C@@H]1C=N[C@H]1O
product: C[C@@H](O/C=N/O)[C@@H]1N=C(O)[C@@H]1O
barrier: 1.60 ± 0.04 eV
reaction energy: -1.71 ± 0.04 eV

---

reactant: CCSC(CC)CCO
product: CC=S.CCCCCO
barrier: 3.26 ± 0.09 eV
reaction energy: 0.92 ± 0.03 eV

reactant: CCSC(CC)CCO
product: CC.CC[C@@H]1C[C@H](O)S1
barrier: 3.79 ± 0.09 eV
reaction energy: 0.56 ± 0.03 eV

reactant: CCSC(CC)CCO
product: C=O.CCSC(C)CC
barrier: 4.19 ± 0.03 eV
reaction energy: 0.79 ± 0.03 eV

---

reactant: CN1CC1(N)F
product: CN1CC1=N.F
barrier: 1.91 ± 0.02 eV
reaction energy: 0.88 ± 0.02 eV

reactant: CN1CC1(N)F
product: CNCC(=N)F
barrier: 2.15 ± 0.02 eV
reaction energy: -0.74 ± 0.02 eV

reactant: CN1CC1(N)F
product: CN1C=C1N.F
barrier: 2.15 ± 0.02 eV
reaction energy: 2.33 ± 0.02 eV

reactant: CN1CC1(N)F
product: C/N=C(/N)CF
barrier: 2.66 ± 0.09 eV
reaction energy: -0.75 ± 0.02 eV

reactant: CN1CC1(N)F
product: C=NC(C)(N)F
barrier: 2.72 ± 0.02 eV
reaction energy: -0.92 ± 0.02 eV

---

reactant: CN/C(=C\N)C(C)=O
product: C[NH2+]/C(C=N)=C(/C)[O-]
barrier: 0.92 ± 0.03 eV
reaction energy: 0.61 ± 0.02 eV

reactant: CN/C(=C\N)C(C)=O
product: C/N=C1\[C@@H](N)[C@@]1(C)O
barrier: 2.15 ± 0.02 eV
reaction energy: 1.80 ± 0.02 eV

reactant: CN/C(=C\N)C(C)=O
product: C=C([O-])/C(CN)=[NH+]/C
barrier: 2.79 ± 0.02 eV
reaction energy: 1.29 ± 0.02 eV

reactant: CN/C(=C\N)C(C)=O
product: C=C([O-])C(C=[NH2+])NC
barrier: 3.50 ± 0.03 eV
reaction energy: 1.91 ± 0.03 eV

---

reactant: CCN(N)C(C)C=O
product: C/C=C/O.C/C=N\N
barrier: 2.23 ± 0.03 eV
reaction energy: 0.64 ± 0.02 eV

reactant: CCN(N)C(C)C=O
product: C/C=N/CC.NC=O
barrier: 2.38 ± 0.03 eV
reaction energy: -1.03 ± 0.02 eV

reactant: CCN(N)C(C)C=O
product: CC/N=C(\C)C=O.N
barrier: 2.41 ± 0.02 eV
reaction energy: -0.68 ± 0.02 eV

reactant: CCN(N)C(C)C=O
product: C/C=N/C(C)C=O.N
barrier: 2.90 ± 0.09 eV
reaction energy: -0.61 ± 0.02 eV

reactant: CCN(N)C(C)C=O
product: CCN(N)/C(C)=C/O
barrier: 3.21 ± 0.02 eV
reaction energy: 0.31 ± 0.02 eV

---

reactant: COC(=O)OC(C)(C)N
product: CC(C)=N.COC(=O)O
barrier: 0.76 ± 0.03 eV
reaction energy: 0.66 ± 0.03 eV

reactant: COC(=O)OC(C)(C)N
product: C=C(C)N.COC(=O)O
barrier: 1.29 ± 0.03 eV
reaction energy: 0.83 ± 0.03 eV

reactant: COC(=O)OC(C)(C)N
product: COC1(O)NC(C)(C)O1
barrier: 2.85 ± 0.03 eV
reaction energy: 1.26 ± 0.03 eV

reactant: COC(=O)OC(C)(C)N
product: CC1(C)NC(=O)O1.CO
barrier: 2.88 ± 0.03 eV
reaction energy: 1.10 ± 0.03 eV

---

reactant: CB1CNC1.N#C[C@@H]1C[C@H]1N1OO1
product: CB1CNCO1.N#C[C@@H]1C[C@H]1N=O
barrier: 0.28 ± 0.04 eV
reaction energy: -6.14 ± 0.04 eV

---

reactant: C[C@@]12S[C@@H](N)[C@@H](O)[C@@H]1[C@H]2Cl
product: C[C@@]1(S)[C@H]([C@H](O)C=N)[C@H]1Cl
barrier: 2.30 ± 0.03 eV
reaction energy: 0.72 ± 0.03 eV

reactant: C[C@@]12S[C@@H](N)[C@@H](O)[C@@H]1[C@H]2Cl
product: CC12[SH+]C(N)C(O)C1[C-]2Cl
barrier: 3.44 ± 0.03 eV
reaction energy: 3.34 ± 0.03 eV

---

reactant: CCNP[NH2+][BH2-]/C=C(/C)SC
product: CCNP1[NH2+][BH2-]CC1(C)SC
barrier: 1.93 ± 0.03 eV
reaction energy: -0.88 ± 0.03 eV

---

reactant: CNC1CC(C)=C1CO
product: C=C(C)/C(=C/NC)CO
barrier: 1.06 ± 0.03 eV
reaction energy: -0.49 ± 0.03 eV

reactant: CNC1CC(C)=C1CO
product: C=C(C)/C(=C\NC)CO
barrier: 1.66 ± 0.03 eV
reaction energy: -0.51 ± 0.03 eV

reactant: CNC1CC(C)=C1CO
product: C/N=C/C(CO)=C(C)C
barrier: 3.79 ± 0.03 eV
reaction energy: -0.75 ± 0.03 eV

---

reactant: C[SiH2]CN1CN1C
product: C=NCN(C)[SiH2]C
barrier: 1.20 ± 0.02 eV
reaction energy: -1.75 ± 0.02 eV

reactant: C[SiH2]CN1CN1C
product: C=NCNC[SiH2]C
barrier: 2.28 ± 0.09 eV
reaction energy: -1.14 ± 0.02 eV